Calculated relative energies of isomers, kcal/mol (gas phase, electronic energies; best shapes found; machine-learned potential, ±0.5 kcal/mol)

| isomer | energy |
|---|---|
| CCCC(CN)OC(C)=O | 0.0 |
| CCCC(CN)OCC=O | 31.2 |
| CCC[C@H](CN)O[C@@H]1CO1 | 46.0 |

---

| isomer | energy |
|---|---|
| C/C=C(O)\C=C\N | 0.0 |
| C=C/C(O)=C/CN | 1.1 |
| C[C@H]1C(=O)[C@H]1CN | 22.1 |
| C=C/C(O)=[C-]/C[NH3+] | 73.0 |